Partners for O/C=C/C(F)F: lowest calculated barriers found (gas phase, no zero-point energy; reactants and products apart; closed-shell steps only; from a machine-learned potential, ±0.03 eV)

- trimethylamine → CNC.CO/C=C/C(F)F (barrier 3.07 eV, reaction energy +0.28 eV)
- formonitrile oxide → O[C@H]1ON=C[C@@H]1C(F)F (barrier 0.54 eV, reaction energy -2.10 eV)
- N,N-dimethylvinylamine → C[C@H]([C@@H](C=O)C(F)F)N(C)C (barrier 0.54 eV, reaction energy -1.07 eV)
- pyrrole → O=C[C@H](C(F)F)[C@H]1CC=CN1 (barrier 1.35 eV, reaction energy -0.30 eV)
- hydrazoic acid → O[C@H]1NN=N[C@@H]1C(F)F (barrier 1.02 eV, reaction energy -1.04 eV)
- hydrogen cyanide → N=CC(C=O)C(F)F (barrier 1.04 eV, reaction energy -0.59 eV)